Easiest reactions found, calculated (gas phase, electronic energies; relative to separate molecules; products apart, ions in contact)

# SCO/C=C\C1=CC1

| product | barrier (kcal/mol) | reaction energy (kcal/mol) | kind |
|---|---|---|---|
| C1=C2CC2SCOC1 | 48.0 ± 2.1 | -24.0 ± 0.6 |  |
| O=C/C=C1/CC1CS | 54.1 ± 2.1 | -32.9 ± 0.6 | [1,5] shift of a group |
| C1=C[C@H]2C[C@@H]2SCO1 | 58.1 ± 2.1 | -24.5 ± 0.6 |  |
| SCOCC=C1C=C1 | 95.8 ± 0.6 | 10.1 ± 0.6 | [1,5] hydrogen shift |


# CN(P)/N=C\Cl.FC/N=C\Br

| product | barrier (kcal/mol) | reaction energy (kcal/mol) | kind |
|---|---|---|---|
| CN(P)/N=C\[N+](=C\Br)CF.[Cl-] | 32.7 ± 0.8 | 21.1 ± 0.8 | substitution at carbon |
| C=NCF.CN(/N=C\Cl)PBr | 33.6 ± 0.8 | -21.8 ± 0.8 |  |
| CN(P)N(CCl)C(Br)/N=C/F | 44.5 ± 0.8 | -15.7 ± 0.8 | addition |
| CN(P)N(CCl)C(Br)/N=C\F | 44.9 ± 0.8 | -15.3 ± 0.8 | addition |


# C[C@H]1C[C@](O)(Cl)N1

| product | barrier (kcal/mol) | reaction energy (kcal/mol) | kind |
|---|---|---|---|
| CC1CC(=O)N1.Cl | 9.2 ± 0.5 | -5.3 ± 0.5 | loss of hydrogen chloride |
| CC(N)CC(=O)Cl | 36.9 ± 0.5 | -18.8 ± 0.5 |  |
| CC1C=C(Cl)N1.O | 69.5 ± 0.5 | 26.9 ± 0.5 | loss of water |


# C=NC#COC1=CNC1=S

| product | barrier (kcal/mol) | reaction energy (kcal/mol) | kind |
|---|---|---|---|
| C=NC#COC(=C=S)C=N | 18.0 ± 0.7 | -8.8 ± 0.7 | ring opening |
| C=NC#COC1=CN=C1S | 61.5 ± 0.7 | 26.5 ± 0.7 | [1,3] hydrogen shift |
| C=N/C=C1\OC12C=NC2=S | 65.8 ± 0.8 | -21.0 ± 0.7 |  |


# CC#CC(=N)Cl.C[Si]12CC1=C2N

| product | barrier (kcal/mol) | reaction energy (kcal/mol) | kind |
|---|---|---|---|
| CC=C=C([NH-])Cl.C[Si]12C=C1C2=[NH2+] | 53.3 ± 3.2 | 51.6 ± 2.2 | hydrogen transfer between molecules |


# C=N[C@]1(C)C(=O)C[C@@H]1CSN

| product | barrier (kcal/mol) | reaction energy (kcal/mol) | kind |
|---|---|---|---|
| C/N=C(\C)C(=O)C/C=C/SN | 47.0 ± 0.8 | -4.9 ± 0.8 |  |